[1,2] hydrogen shift, calculated reaction energy (gas phase, no zero-point energy; closed-shell steps only)

(reaction energy; kcal/mol)
CC(C)N=S>>CC(C)=[NH+][S-]  -16.7 ± 2.0
S=CCc1ccco1>>[S-]C/C=C1\C=CC=[O+]1  37.0 ± 2.1
S=CCc1cccs1>>[S-]C/C=C1\C=CC=[S+]1  38.4 ± 2.1
BC1C=C(Cl)CN1>>[BH2-]=C1C=C(Cl)C[NH2+]1  9.0 ± 0.5
CCC(N)(C=O)/C(N=O)=N\O>>CCC(N)(C=O)/C(N=O)=[NH+]\[O-]  4.3 ± 0.8
CCC(=S)SC>>[CH2-][SH+]C(=S)CC  65.5 ± 0.4